Computed reactant, transition state and product (gas phase, no zero-point energy; ±2 kJ/mol)

C=NC(O)(CS)CCl → OC1(CCl)CSCN1

Start (Å)
C 1.320 1.521 0.028
N 0.123 1.211 -0.251
C -0.288 -0.189 -0.319
O -1.146 -0.350 -1.410
C -1.083 -0.509 0.949
S -2.556 0.505 1.209
C 0.841 -1.220 -0.404
Cl 1.794 -1.040 -1.901
H 2.125 0.809 0.210
H 1.572 2.574 0.086
H -0.655 -0.120 -2.205
H -0.417 -0.433 1.808
H -1.446 -1.534 0.879
H -1.957 1.676 0.972
H 0.400 -2.212 -0.434
H 1.531 -1.158 0.433

Saddle point (Å), 138 kJ/mol above the start
C 0.820 1.770 0.072
N -0.130 1.082 -0.429
C -0.295 -0.379 -0.329
O -0.942 -0.803 -1.486
C -1.235 -0.604 0.899
S -1.747 0.911 1.751
C 1.017 -1.099 -0.113
Cl 2.147 -0.878 -1.483
H 1.760 1.309 0.334
H 0.671 2.832 0.205
H -0.310 -0.786 -2.214
H -0.744 -1.293 1.592
H -2.099 -1.115 0.473
H -1.070 1.519 -0.378
H 0.798 -2.159 -0.044
H 1.515 -0.775 0.797

Product (Å), -88 kJ/mol from the start
C 0.153 1.696 0.580
N -0.088 1.021 -0.668
C -0.197 -0.412 -0.419
O -0.809 -1.035 -1.510
C -1.104 -0.607 0.807
S -0.745 0.773 1.922
C 1.174 -1.014 -0.136
Cl 2.243 -0.878 -1.553
H 1.213 1.693 0.819
H -0.203 2.721 0.541
H -0.175 -1.019 -2.236
H -0.917 -1.552 1.312
H -2.137 -0.581 0.469
H -0.978 1.311 -1.057
H 1.066 -2.071 0.082
H 1.661 -0.514 0.696

Changing bonds at start, saddle and product (Å; atoms numbered as listed): S6–H14 1.34, 2.31, 3.04; C1–S6 4.18, 3.18, 1.86; N2–H14 2.46, 1.04, 1.01